Lowest calculated barriers found (electronic energies, gas phase; products apart; ±2 kJ/mol)

reaction, reaction energy, barrier (kJ/mol)
O=CC1=NCOC1=O >> O=Cc1[nH+]coc1[O-]  -3  214
O=CC1=NCOC1=O >> O=C=C(C=O)NC=O  35  218
O=CC1=NCOC1=O >> O=C1[C]NCO1.[C-]#[O+]  153  269
O=CC1=NCOC1=O >> O=C=C(C=O)/N=C\O  54  311
O=CC1=NCOC1=O >> O=CN=C(C=O)C=O  89  390